Retro-[4+2] cycloaddition: 6 computed examples (gas phase, electronic energies; products apart; closed-shell steps only; machine-learned potential)

(reaction energy; kcal/mol)
- NCC1(N)CC=C=NO1 → C=CC#N.NCC(N)=O: -77.6 ± 0.6
- CCOC1NC(S)=C=CO1 → C#CC(=N)S.CCOC=O: -14.8 ± 0.7
- OCCC1(Cl)OCC=NO1 → C=CN=O.O=C(Cl)CCO: +24.9 ± 0.7
- C[C@H]1N=N[C@H](O)O[C@H]1C → C/C=N/N=C\O.CC=O: +5.4 ± 0.7
- CCC1(SS)N=CCCO1 → C=C/N=C(/CC)SS.C=O: +35.8 ± 0.7
- CC1=C(C)OC=CO1 → CC#CC.O=CC=O: +28.0 ± 0.3